Calculated reactions, lowest barriers found (gas phase, electronic energies; reactants and products apart; closed-shell steps only; machine-learned potential)

reaction, barrier, reaction energy (kcal/mol)
NC(N)(S)OCCl >> NC([NH3+])([S-])OCCl  28 ± 1  11 ± 1
CC[C@@]1(O)C[C@@H]1C(=O)Br >> CCC(=O)C/C=C(\O)Br  13 ± 1  -1 ± 1
CC[C@@]1(O)C[C@@H]1C(=O)Br >> Br.CCC(=O)CC=C=O  22 ± 1  13 ± 1
CC[C@@]1(O)C[C@@H]1C(=O)Br >> Br.CC[C@@]12C[C@@H]1C(=O)O2  38 ± 1  23 ± 1
CC[C@@]1(O)C[C@@H]1C(=O)Br >> C/C=C(/O)CCC(=O)Br  53 ± 1  -7 ± 1
CC[C@@]1(O)C[C@@H]1C(=O)Br >> C/C=C(/O)C/C=C(/O)Br  63 ± 1  15 ± 1
CC[C@@]1(O)C[C@@H]1C(=O)Br >> CC[C@@]12C[C@@H]1[C@@](O)(Br)O2  69 ± 1  26 ± 1
CN(CBr)C(=O)F >> C=[N+](C)C([O-])(F)Br  42 ± 1  35 ± 1
CN(CBr)C(=O)F >> CN1C(=O)C1Br.F  76 ± 1  52 ± 1
CN(CBr)C(=O)F >> CO/C(F)=N/CBr  81 ± 1  25 ± 1
CN(CBr)C(=O)F >> C/N=C(\F)OCBr  86 ± 1  26 ± 1
CN(CBr)C(=O)F >> C=NC(=O)F.CBr  89 ± 1  29 ± 1
CN(CBr)C(=O)F >> CF.O=C=NCBr  94 ± 1  28 ± 1
CN(CBr)C(=O)F >> CN=C=O.FCBr  101 ± 1  27 ± 1
C=C(O)COC.N=C(S)CON >> COCC(=O)CC(N)(S)CON  22 ± 1  -24 ± 1
C=C(O)COC.N=C(S)CON >> COCC(C)(O)NC(=S)CON  23 ± 1  -36 ± 1
C=C(O)COC.N=C(S)CON >> COCC(C)(O)SC(=N)CON  30 ± 1  -22 ± 1
C=C(O)COC.N=C(S)CON >> COCC(C)(O)NOCC(=N)S  51 ± 1  -22 ± 1
CCC[SiH](C)O >> CCC.C[SiH]=O  67 ± 1  41 ± 1
CCC[SiH](C)O >> C.CCC[SiH]=O  67 ± 1  41 ± 1
CCC[SiH](C)O >> C=[SiH]CCC.O  76 ± 1  76 ± 1
CCC[SiH](C)O >> CC/C=[SiH]/C.O  78 ± 1  74 ± 1
CCC[SiH](C)O >> C=CC.C[SiH2]O  82 ± 1  32 ± 1
CCC[SiH](C)O >> C=[SiH]O.CCC  90 ± 1  54 ± 1
CN1CC1(C)[Si](N)(N)N >> C=C(C)N(C)[Si](N)(N)N  50 ± 2  -31 ± 1
CN1CC1(C)[Si](N)(N)N >> CN/C=C(/C)[Si](N)(N)N  65 ± 1  -17 ± 1
CN1CC1(C)[Si](N)(N)N >> C=NCC(C)[Si](N)(N)N  65 ± 2  -14 ± 1
CN1CC1(C)[Si](N)(N)N >> C=C(CNC)[Si](N)(N)N  76 ± 1  -10 ± 1